Computed activation energies (gas phase, electronic energies; relative to separate molecules; closed-shell steps only)

**CCC/C(C)=C/N=C(/C)O**

| product | barrier (kcal/mol) |
|---|---|
| CCCC(C)/C=N\C(C)=O | 30.0 ± 0.7 |
| C=C(/C=N\C(C)O)CCC | 50.3 ± 0.7 |
| CCCC1(C)CN1C(C)=O | 53.6 ± 0.7 |
| C=C.C=C(C)C/N=C(/C)O | 63.1 ± 0.7 |

**C#C[C@@H]1[C@@H]2C=CC=C[C@H]12**

| product | barrier (kcal/mol) |
|---|---|
| C#CC1C=CC=CC=C1 | 8.2 ± 0.4 |

**COC[O+](CCN)C(C)(C)C**

| product | barrier (kcal/mol) |
|---|---|
| CC=[NH2+].COCOC(C)(C)C | 39.1 ± 0.8 |

**FC[C@H]1[C@H]2C=CC=C[C@H]21**

| product | barrier (kcal/mol) |
|---|---|
| FCC1C=CC=CC=C1 | 6.5 ± 0.6 |
| F/C=C/C1C=CCC=C1 | 43.1 ± 0.6 |
| F/C=C\C1C=CCC=C1 | 47.6 ± 0.6 |

**B[C@H]1C(C)=C(N)[C@@H]1C**

| product | barrier (kcal/mol) |
|---|---|
| CC1=C[BH2-]C(C)C1=[NH2+] | 12.5 ± 0.6 |
| BC(CC)C(C)=C=N | 93.3 ± 0.6 |

**C/C(Br)=C/CO.C=C=C1NNS1**

| product | barrier (kcal/mol) |
|---|---|
| C=C(C1=NNS1)[C@H](CO)[C@H](C)Br | 16.9 ± 0.8 |
| C=C(C1=NNS1)C(C)(Br)CCO | 23.1 ± 0.8 |
| C=C(Br)C(CO)C/C=C1/NNS1 | 31.9 ± 0.8 |
| C/C(Br)=C/CO/C(C)=C1/NNS1 | 50.7 ± 0.9 |

**CC(F)CC(=S)S**

| product | barrier (kcal/mol) |
|---|---|
| C/C=C/C(=S)S.F | 56.2 ± 0.5 |
| C=C(S)S.C=CF | 58.8 ± 0.5 |
| C=CCC(=S)S.F | 61.9 ± 0.5 |
| CC(F)C=C=S.S | 70.3 ± 0.5 |
| C=CC.FC(=S)S | 73.8 ± 0.5 |
| CC(C)F.S=C=S | 76.6 ± 0.5 |

**NC1CNN=C(C(F)F)N1N**

| product | barrier (kcal/mol) |
|---|---|
| N=CCNN/C(=N/N)C(F)F | 47.7 ± 0.8 |
| C=CN.N=N/C(=N/N)C(F)F | 53.0 ± 0.8 |
| N=CCN/N=C(\NN)C(F)F | 66.3 ± 0.8 |
| N.NN1C=CNN=C1C(F)F | 69.0 ± 0.8 |
| N=CC(N)N(N)C(=N)C(F)F | 71.8 ± 2.1 |
| NC1CN[N-]C(=C(F)F)[NH+]1N | 87.8 ± 0.8 |